Calculated start, saddle point and product (gas phase, electronic energies; ±0.4 kcal/mol)

CC(=O)O/C=C/CCO → C=CCOC(C)=O.C=O (loss of formaldehyde)

Reactant (Å):
C -0.22 -1.05 0.22
C 0.70 -0.85 -0.71
O 0.06 -0.85 1.58
C -0.25 0.39 2.02
C -0.04 0.52 3.50
O -0.67 1.27 1.30
C 0.35 -0.87 -2.16
C 0.05 0.57 -2.61
O -1.07 1.10 -1.95
H -1.24 -1.33 0.02
H 1.69 -0.53 -0.41
H -1.00 0.36 3.99
H 0.66 -0.23 3.86
H 0.29 1.52 3.73
H 1.17 -1.27 -2.76
H -0.53 -1.48 -2.34
H -0.19 0.58 -3.67
H 0.93 1.19 -2.46
H -0.88 1.16 -1.01

Transition state (Å), 49.7 kcal/mol above it:
C -0.42 -0.91 0.09
C 0.70 -0.83 -0.77
O -0.24 -0.68 1.48
C 0.18 0.56 1.84
C 0.16 0.70 3.34
O 0.50 1.41 1.06
C 0.49 -0.94 -2.14
C -0.51 0.68 -2.39
O -1.50 0.70 -1.57
H -1.08 -1.76 -0.02
H 1.60 -0.34 -0.41
H -0.86 0.94 3.65
H 0.45 -0.23 3.82
H 0.82 1.51 3.63
H 1.33 -0.85 -2.80
H -0.29 -1.62 -2.47
H -0.73 0.41 -3.42
H 0.28 1.43 -2.27
H -1.07 0.01 -0.49

Product (Å), at 16.5 kcal/mol:
C -0.74 -0.89 -0.09
C 0.41 -1.20 -0.98
O -0.31 -0.72 1.29
C 0.26 0.46 1.58
C 0.63 0.53 3.03
O 0.43 1.34 0.77
C 0.54 -2.35 -1.63
C -0.79 2.33 -2.14
O -1.76 1.62 -2.23
H -1.43 -1.73 -0.05
H 1.16 -0.42 -1.10
H -0.26 0.45 3.64
H 1.28 -0.31 3.28
H 1.14 1.47 3.22
H 1.37 -2.54 -2.30
H -0.20 -3.14 -1.53
H -0.55 3.06 -2.93
H -0.11 2.26 -1.28
H -1.26 0.00 -0.41

Bond lengths, start to saddle to product (Å; atoms in order): C7-C8 1.53, 1.92, 4.89; O9-H19 0.97, 1.35, 2.48; C1-H19 2.61, 1.27, 1.09